Easiest computed reactions found for N#CCC(N)=O, by partner (gas phase, electronic energies; reactants and products apart; from a machine-learned potential, ±3 kJ/mol)

cyclopentadiene: NC(=O)C/C=N/C1C=CC=C1, barrier 194 kJ/mol, ΔE 7 kJ/mol
pyridine: NC(=O)CC1=N[C@H]2C=C[C@@H]1N=C2, barrier 166 kJ/mol, ΔE 66 kJ/mol
methylamine: CN.N#CCC(=N)O, barrier 67 kJ/mol, ΔE 52 kJ/mol
phenol: N#CC[C@](N)(O)[C@@H]1C=CC=CC1=O, barrier 140 kJ/mol, ΔE 78 kJ/mol
boron trifluoride: F.O=C1C/C(=N/B(F)F)N1, barrier 198 kJ/mol, ΔE 142 kJ/mol
N,N-dimethylvinylamine: CC(OC(=N)CC#N)N(C)C, barrier 82 kJ/mol, ΔE -6 kJ/mol
2-methoxybutadiene: C=C=C(CC(N)(O)CC#N)OC, barrier 207 kJ/mol, ΔE 59 kJ/mol
phosphaethene: CPN=C=CC(N)=O, barrier 102 kJ/mol, ΔE -56 kJ/mol
hydrazine: N#CCC(N)(O)NN, barrier 156 kJ/mol, ΔE -13 kJ/mol
isoprene: C=C(C)CCN=C=CC(N)=O, barrier 188 kJ/mol, ΔE 24 kJ/mol
hydrogen chloride: N#CCC(N)(O)Cl, barrier 73 kJ/mol, ΔE 23 kJ/mol
methanethiol: CSC(N)(O)CC#N, barrier 147 kJ/mol, ΔE 11 kJ/mol